Loss of acetaldehyde: 6 computed examples (electronic energies, gas phase; products apart; closed-shell steps only; ±0.7 kcal/mol)

(reaction energy, barrier; kcal/mol)
CC(O)OC(=O)[SiH3] → CC=O.O=C(O)[SiH3]: 13.9, 22.0
CCCNC(C)O → CC=O.CCCN: 13.8, 39.6
CCOC(C)(O)C#CCP → CC(O)=C=CCP.CC=O: 9.0, 46.5
C=C=CC[C@]1(Cl)CO[C@@H](C)O1 → C=C=CCC(=O)CCl.CC=O: 15.0, 57.8
CCOC(=S)C(C)(F)CF → CC(F)(C=S)CF.CC=O: 21.6, 67.8
CCC/C=C(\N)CC(C)O → CC=O.CCC/C=C(/C)N: 14.2, 88.0